Calculated relative energies of isomers, kcal/mol (gas phase, electronic energies; best shapes found; ±0.6 kcal/mol)

isomer,energy
C=C1OCCNC1OC,0.0
C=NC(OC)C(=C)OC,15.3
C=C([O-])C(OC)[N+](=C)C,40.8

isomer,energy
C#COC(=O)C(F)N=C,0.0
C#COC1OCN=C1F,0.9
C#CO/C(O)=C(\F)N=C,18.7